Loss of isocyanic acid: 10 computed examples (gas phase, no zero-point energy; products apart; closed-shell steps only; ±0.6 kcal/mol)

barrier, reaction energy in kcal/mol
C[BH-](Br)/C(N)=[O+]\C#N>>C[B-](Br)=C=[NH2+].N=C=O  56.0  2.7
NC(=O)CCC1CC1>>CCC1CC1.N=C=O  85.7  16.4
CSCCC(N)=O>>CCSC.N=C=O  86.4  16.1
NC(=O)CCON=O>>CCON=O.N=C=O  86.6  15.2
NC(=O)CCC(F)(F)F>>CCC(F)(F)F.N=C=O  86.7  15.2
NC(=O)CCC=O>>CCC=O.N=C=O  86.8  17.1
NC(=O)CCC(F)F>>CCC(F)F.N=C=O  87.3  16.4
NC(=O)CCS>>CCS.N=C=O  87.4  16.9
COP(=O)(OC)OCCC(N)=O>>CCOP(=O)(OC)OC.N=C=O  87.6  15.9
COC(=O)CCC(N)=O>>CCC(=O)OC.N=C=O  87.8  17.1